Computed barriers and reaction energies (electronic energies, gas phase; reactants and products apart; ±0.8 kcal/mol)

C[BH:1][C@:2]1(C)C[C@H:3]1[O:4]C>>C[B-:1]1=[C:2](C)C[CH2:3][O+:4]1C
broken B1–H5, C2–C3; formed B1–O4, C3–H5
barrier 47.4 kcal/mol, energy change -4.0 kcal/mol

CB[C@:1]1(C)[CH2:2][C@H:3]1OC>>CB/[C:1](C)=[C:3](/OC)[CH3:2]
broken C1–C2, C3–H4; formed C2–H4
barrier 59.8 kcal/mol, energy change -13.7 kcal/mol

CB[C@@:1]1([CH3:2])[C@H](OC)[CH2:3]1>>CB[C:1](C(OC)[CH3:3])=[CH2:2]
broken C1–C3, C2–H4; formed C3–H4
barrier 66.9 kcal/mol, energy change -6.7 kcal/mol

CB[C@]1(C)[CH2:1][C@H:2]1[O:3]C>>CBC1(C)[CH:1]=[CH:2]1.C[OH:3]
broken C1–H4, C2–O3; formed O3–H4
barrier 81.1 kcal/mol, energy change 45.3 kcal/mol

C=C1OC([SH:4])=[CH:3]1.CC(O)[C:1](Br)=[O:2]>>C=C1OC(=[S:4])[C@H:3]1[C@:1](Br)([C@@H](C)O)[OH:2]
broken S4–H5; formed C1–C3, O2–H5
barrier 14.4 kcal/mol, energy change -31.1 kcal/mol

CC(O)[C:1](Br)=[O:2].S[C:4]1=CC(=[CH2:3])O1>>C[C@@H](O)[C@:1]1(Br)[O:2][CH2:3]C2=C[C@@:4]1(S)O2
formed C1–C4, O2–C3
barrier 41.7 kcal/mol, energy change 24.9 kcal/mol

CC(O)[C:1](Br)=[O:2].S[C:4]1=CC(=[CH2:3])O1>>C[C@@H](O)[C@:1]1(Br)[O:2][CH2:3]C2=C[C@:4]1(S)O2
formed C1–C4, O2–C3
barrier 43.2 kcal/mol, energy change 26.1 kcal/mol

CC(O)[C:1](Br)=[O:2].S[C:4]1=CC(=[CH2:3])O1>>C[C@H](O)[C@:1]1(Br)[O:2][CH2:3]C2=C[C@@:4]1(S)O2
formed C1–C4, O2–C3
barrier 44.8 kcal/mol, energy change 26.7 kcal/mol